Isomers, calculated energies in eV (gas phase, electronic energies; best shapes found; machine-learned potential, ±0.02 eV)

isomer,energy
FC1=C[C@@]2(Cl)C[C@@]12F,0.00
C=C(Cl)C1(F)C=C1F,0.04
C=C(F)C1(Cl)C=C1F,0.12
FC=C=C1CC1(F)Cl,0.27
FC1=C[C@@]12C[C@]2(F)Cl,1.01

---

isomer,energy
C/C=C(\C)C(O)C=S,0.00
CCC(C)(O)C=C=S,0.03
C=C(CC)C(O)C=S,0.12
C/C=C(/C)O/C=C/S,0.34
CC[C@@]1(C)O[C@H]1C=S,0.40
CCC1(C)O/C1=C/S,0.69
CC/C(C)=[O+]/C=C/[S-],1.70

---

isomer,energy
C=NOC/C=N/C=C=CC,0.00
CC=C=C=NC1CON1C,0.83
C/C=C1/[C-]=NC2CO[N+]12C,1.87
CC=C=[C-]/N=C1/C[OH+]N1C,4.25

---

isomer,energy
CC(C)(C)/C=N/O,0.00
CC(C)(C)/C=[NH+]/[O-],0.56
CC(C)(C)CN=O,0.68